Calculated reaction path (gas phase, electronic energies; ±0.7 kcal/mol)

C=C=C([SiH3])C1=NOO1 → C=C=C([SiH3])C(=O)N=O (ring opening)

Start (Å)
C -0.226 -2.485 0.368
C -0.088 -1.200 0.194
C 0.057 0.099 0.053
Si 0.310 1.200 1.554
C 0.018 0.691 -1.261
N 0.118 1.907 -1.684
O -0.043 1.411 -3.016
O -0.148 0.043 -2.448
H -1.204 -2.922 0.514
H 0.635 -3.138 0.356
H 1.606 1.890 1.448
H 0.282 0.313 2.727
H -0.778 2.190 1.619

Saddle point (Å), 15.8 kcal/mol above the start
C -0.319 -2.486 0.426
C -0.152 -1.212 0.220
C 0.024 0.083 0.042
Si 0.373 1.212 1.498
C -0.025 0.616 -1.303
N -0.058 1.866 -1.684
O 0.166 1.642 -2.978
O -0.070 -0.131 -2.407
H -1.300 -2.887 0.644
H 0.517 -3.170 0.372
H 1.667 1.884 1.292
H 0.407 0.362 2.698
H -0.694 2.220 1.605

Product (Å), -44.6 kcal/mol from the start
C -0.303 -2.536 0.619
C -0.142 -1.289 0.284
C 0.022 -0.022 -0.036
Si 0.312 1.255 1.311
C -0.025 0.337 -1.469
N 0.156 1.870 -1.618
O 0.288 2.187 -2.764
O -0.189 -0.355 -2.425
H -1.289 -2.927 0.827
H 0.544 -3.204 0.682
H 1.576 1.972 1.074
H 0.392 0.499 2.572
H -0.806 2.211 1.367

Bond lengths, start to saddle to product (Å; atoms in order): O7–O8 1.48, 1.88, 2.61


O=C1NCCSC1O → O[C@]12NCCS[C@H]1O2

Start (Å)
O -1.717 1.772 0.439
C -0.919 0.898 0.136
N 0.235 1.161 -0.527
C 1.447 0.349 -0.522
C 1.166 -1.123 -0.306
S 0.174 -1.399 1.173
C -1.266 -0.551 0.453
O -2.341 -0.593 1.323
H 0.370 2.150 -0.663
H 2.116 0.702 0.265
H 1.948 0.485 -1.482
H 0.648 -1.555 -1.164
H 2.106 -1.656 -0.175
H -1.499 -1.067 -0.485
H -2.628 0.331 1.407

Saddle point (Å), 43.2 kcal/mol above the start
O -2.015 1.311 -0.398
C -0.978 0.546 -0.049
N 0.194 1.075 -0.309
C 1.469 0.374 -0.221
C 1.265 -1.112 -0.414
S 0.230 -1.802 0.893
C -1.259 -0.714 0.661
O -1.643 0.003 1.740
H 0.200 2.072 -0.462
H 1.924 0.563 0.752
H 2.111 0.779 -1.002
H 0.842 -1.313 -1.399
H 2.226 -1.620 -0.349
H -2.028 -1.332 0.179
H -2.699 1.076 0.251

Product (Å), +29.6 kcal/mol from the start
O -2.158 1.195 -0.414
C -1.062 0.513 0.060
N 0.082 0.963 -0.617
C 1.342 0.392 -0.162
C 1.365 -1.097 -0.440
S 0.169 -2.012 0.571
C -1.152 -0.840 0.603
O -1.039 0.336 1.473
H 0.091 1.973 -0.612
H 1.524 0.574 0.902
H 2.136 0.867 -0.737
H 1.161 -1.277 -1.493
H 2.337 -1.516 -0.188
H -2.125 -1.315 0.656
H -2.830 1.149 0.270

Bond lengths, start to saddle to product (Å; atoms in order): O8–H15 0.97, 2.12, 2.31; O1–H15 1.96, 0.97, 0.96; C2–O8 2.38, 1.98, 1.42


BOC/C(N)=C(/C=C)NO → BOCC(N)(O)C(=N)C=C ([1,3] shift of a group)

Start (Å)
B -3.086 0.875 -0.854
O -2.260 -0.126 -1.203
C -0.872 0.136 -1.454
C -0.051 -0.506 -0.377
N -0.343 -1.846 -0.191
C 0.915 0.166 0.292
C 1.751 -0.391 1.356
C 2.227 -1.641 1.443
N 1.098 1.554 -0.015
O 0.737 2.327 1.164
H -4.220 0.587 -0.643
H -2.669 1.993 -0.774
H -0.640 -0.324 -2.415
H -0.679 1.201 -1.495
H -0.035 -2.224 0.692
H -1.309 -2.062 -0.384
H 2.014 0.321 2.132
H 2.848 -1.933 2.277
H 2.046 -2.382 0.676
H 2.090 1.746 -0.089
H -0.034 2.810 0.859

Saddle point (Å), 27.7 kcal/mol above the start
B -3.340 0.628 -1.192
O -2.256 -0.172 -1.116
C -0.949 0.395 -1.137
C -0.071 -0.381 -0.210
N -0.580 -1.442 0.372
C 1.251 0.092 0.028
C 2.094 -0.487 1.086
C 2.401 -1.783 1.210
N 1.496 1.231 -0.564
O 0.231 2.013 1.065
H -4.396 0.081 -1.162
H -3.208 1.808 -1.286
H -0.543 0.342 -2.147
H -0.932 1.427 -0.786
H -0.056 -1.921 1.087
H -1.556 -1.642 0.224
H 2.484 0.242 1.787
H 3.040 -2.128 2.010
H 2.060 -2.522 0.497
H 2.367 1.632 -0.222
H -0.006 2.867 1.455

Product (Å), -40.0 kcal/mol from the start
B -3.255 1.477 -0.890
O -2.421 0.449 -0.658
C -1.025 0.544 -0.966
C -0.277 -0.106 0.185
N -0.628 -1.504 0.232
C 1.227 0.005 -0.003
C 2.054 -0.458 1.134
C 3.206 -1.111 0.966
N 1.668 0.466 -1.106
O -0.550 0.599 1.397
H -4.399 1.307 -0.607
H -2.839 2.497 -1.348
H -0.830 0.008 -1.889
H -0.729 1.585 -1.069
H -0.254 -1.937 1.066
H -1.635 -1.607 0.237
H 1.663 -0.265 2.124
H 3.793 -1.433 1.812
H 3.578 -1.350 -0.022
H 2.686 0.497 -1.092
H -1.505 0.615 1.497

Changing bonds at start, saddle and product (Å; atoms numbered as listed): N9–O10 1.46, 2.21, 3.35; C4–O10 3.32, 2.73, 1.43